Calculated reactions, lowest barriers found (gas phase, electronic energies; reactants and products apart; closed-shell steps only; from a machine-learned potential)

reaction, barrier, reaction energy (kJ/mol)
CCC(C)(C=S)C(=N)CCN >> CC[C@]1(C)CS[C@H](CN)C1=N  246 ± 9  -81 ± 3
CCC(C)(C=S)C(=N)CCN >> CCC(C)(C#N)C=S.CCN  428 ± 3  30 ± 3
C=NC1CS1.FN1CCC1 >> C=NC([S-])C[N+]1(F)CCC1  196 ± 3  53 ± 3
C[C@H]1N[C@H]1P.[C-]#[N+][SiH3].[C-]#[O+] >> C[C@H]1N[C@H]1P/C(C=O)=N\[SiH3]  219 ± 3  -70 ± 3